Calculated reaction energies (electronic energies, gas phase; reactants and products apart; closed-shell steps only)

C[C@@]1(O)BN[C@H]1O
→ CC(O)(BO)C=N: ΔE -18 ± 1 kcal/mol
→ CC1(O)[BH2-][NH+]=C1O: ΔE 10 ± 1 kcal/mol
→ C=C1BNC1O.O: ΔE 12 ± 1 kcal/mol

* * *

FC/N=N\C1=CCC1
→ C=N/N=C1/CCC1F: ΔE -18 ± 1 kcal/mol

* * *

C#COC(C)(C)O
→ C=C=O.CC(C)=O: ΔE -22 ± 1 kcal/mol
→ C=C(C)O.C=C=O: ΔE -11 ± 1 kcal/mol

* * *

CN1CSN1C
→ C/N=[N+](\C)C[S-]: ΔE 6 ± 1 kcal/mol
→ C/N=[N+](/C)C[S-]: ΔE 3 ± 1 kcal/mol
→ C=[N+](C)N(C)[S-]: ΔE 8 ± 1 kcal/mol
→ C=NC.CN=S: ΔE 6 ± 2 kcal/mol

* * *

CCC#CPO.O=NC1CCS1
→ CCC(=C=[PH+][O-])CCC(S)N=O: ΔE -15 ± 1 kcal/mol

* * *

CN(O)C(=N)F.SN1CC1CCl
→ CN(O)CC(CCl)N(S)C(=N)F: ΔE -35 ± 1 kcal/mol

* * *

CN1CNC(O)=C1O
→ C[N+]1=C=C([O-])NC1.O: ΔE 10 ± 1 kcal/mol
→ C[NH+]1CNC(O)=C1[O-]: ΔE 13 ± 1 kcal/mol
→ CN(CN)C(O)=C=O: ΔE 12 ± 1 kcal/mol
→ C=NC(O)/C(O)=N/C: ΔE -10 ± 1 kcal/mol

* * *

C[C@@H]1N[C@H](O)P[SiH2]1
→ CC(N)[SiH2]PC=O: ΔE 5 ± 1 kcal/mol
→ CC(NC=O)[SiH2]P: ΔE -10 ± 1 kcal/mol
→ CC1NC=P[SiH2]1.O: ΔE 0 ± 1 kcal/mol
→ CC1N=CP[SiH2]1.O: ΔE 7 ± 1 kcal/mol